Isomers, calculated energies in eV (electronic energies, gas phase; best shapes found; from a machine-learned potential, ±0.02 eV)

| isomer | energy |
|---|---|
| C=CC(F)C(C)(C)Cl | 0.00 |
| C=CC(F)(Cl)C(C)C | 0.00 |
| CC(C)/C(F)=C\CCl | 0.04 |
| CC(C)[C@@]1(F)C[C@@H]1Cl | 0.50 |

---

| isomer | energy |
|---|---|
| C[C@@H]1C[C@@]2(Cl)C[C@]1(Br)C2=C=O | 0.00 |
| C=CC/C(Cl)=C(/C=O)C(=C)Br | 0.18 |
| C=CCC1(Cl)CC(Br)=C1C=O | 0.25 |
| ClC12C=CCOCC1=C(Br)C2 | 0.38 |
| C=CCC1(Cl)C=C(Br)/C1=C\O | 0.70 |
| Cl[C@@]12C[C@H]3COC=C1[C@@]3(Br)C2 | 0.93 |

---

| isomer | energy |
|---|---|
| COCC(N)=O | 0.00 |
| COC(=N)CO | 0.56 |
| COC(=N)OC | 0.64 |
| NC1(CO)CO1 | 1.16 |
| COC1(N)CO1 | 1.50 |

---

| isomer | energy |
|---|---|
| NSC1OCC(=O)O1 | 0.00 |
| COC1OC(=O)NS1 | 0.03 |
| O=COC/C(O)=[NH+]\[S-] | 0.43 |
| O[C@@]12CO[C@@H](O1)SN2 | 0.59 |
| OCC1(O)N=S=CO1 | 1.31 |
| [OH2+][C@@]12CO[C@@H](O1)S[N-]2 | 3.89 |